Calculated reactions, lowest barriers found (gas phase, electronic energies; products apart)

reaction, barrier, reaction energy (kcal/mol)
C=C(O)SCF>>C=C=O.FCS,53 ± 1,15 ± 1
C=C(O)SCF>>CC(=O)SCF,53 ± 1,-19 ± 1
C=C(O)SCF>>OC(=S)CCF,71 ± 2,-17 ± 1
C=C(O)SCF>>OC1(CF)CS1,78 ± 1,-3 ± 1
CN(O)C(=N)N>>CN([O-])C(N)=[NH2+],14 ± 1,6 ± 1
CN(O)C(=N)N>>C=NC(=N)N.O,61 ± 1,-20 ± 1
CN(O)C(=N)N>>CN(O)C#N.N,68 ± 1,23 ± 1
CC(=O)[N+]12C=C1[N-]2>>CC(=O)/N=C/C#N,2 ± 1,-120 ± 1